Computed reactions, easiest found (gas phase, electronic energies; relative to the pair in contact; products in contact)

reactant: C=[O+]C.O=C=NCC1CCC1
product: C=[O+]CO/C=N\CC1CCC1
reaction energy: 26.4 ± 0.8 kcal/mol
barrier: 47.6 ± 0.8 kcal/mol

reactant: C=[O+]C.O=C=NCC1CCC1
product: C=[O+]C/C(O)=N\CC1CCC1
reaction energy: 13.5 ± 0.8 kcal/mol
barrier: 69.0 ± 0.8 kcal/mol

reactant: C=[O+]C.O=C=NCCC(=O)O
product: C=O.C[OH+]C(=O)CCN=C=O
reaction energy: 6.0 ± 0.8 kcal/mol
barrier: 18.1 ± 0.8 kcal/mol

reactant: C=[O+]C.O=C=NCc1ccc(F)cc1
product: C=O.C[O+]=C=NCc1ccc(F)cc1
reaction energy: 10.0 ± 1.0 kcal/mol
barrier: 52.9 ± 1.0 kcal/mol

reactant: C=[O+]C.O=C=NCC=O
product: C/[O+]=C\CN=C=O.C=O
reaction energy: 8.8 ± 0.7 kcal/mol
barrier: 25.6 ± 0.6 kcal/mol

reactant: C=[O+]C.O=C=NCC=O
product: C=O.C[O+]=C=NCC=O
reaction energy: 25.9 ± 0.6 kcal/mol
barrier: 34.4 ± 0.6 kcal/mol

reactant: C=[O+]C.O=C=NCC=O
product: C/[O+]=C/CN=C=O.C=O
reaction energy: 5.6 ± 0.6 kcal/mol
barrier: 53.3 ± 0.6 kcal/mol

reactant: C=[O+]C.CN=C=O
product: C=O.CN=C=[O+]C
reaction energy: 10.9 ± 0.5 kcal/mol
barrier: 23.7 ± 0.5 kcal/mol

reactant: C=[O+]C.CN=C=O
product: CNC(=O)/C=[O+]/C
reaction energy: -5.5 ± 0.5 kcal/mol
barrier: 45.7 ± 0.5 kcal/mol

reactant: C=[O+]C.CN=C=O
product: C/N=C/O/C=[O+]/C
reaction energy: -2.7 ± 0.5 kcal/mol
barrier: 57.9 ± 0.5 kcal/mol

reactant: C=[O+]C.CN=C=O
product: C.CN=C=[O+]C=O
reaction energy: 4.9 ± 0.5 kcal/mol
barrier: 70.0 ± 0.5 kcal/mol

reactant: C=[O+]C.O=C=NC[SiH3]
product: C=O.C[O+]=C=NC[SiH3]
reaction energy: 6.0 ± 0.6 kcal/mol
barrier: 49.2 ± 0.6 kcal/mol

reactant: C=[O+]C.O=C=NCC(F)(F)F
product: C=O.C[O+]=C=NCC(F)(F)F
reaction energy: 15.7 ± 0.8 kcal/mol
barrier: 25.9 ± 0.8 kcal/mol

reactant: C=[O+]C.O=C=NCC(F)(F)F
product: C=[O+]CO/C=N/CC(F)(F)F
reaction energy: 18.7 ± 0.8 kcal/mol
barrier: 42.1 ± 0.8 kcal/mol

reactant: C=[O+]C.O=C=NCC(F)(F)F
product: C/[O+]=C/O/C=N/CC(F)(F)F
reaction energy: 0.4 ± 0.8 kcal/mol
barrier: 57.5 ± 0.8 kcal/mol

reactant: C=[O+]C.O=C=NCC(F)(F)F
product: C=O.CF.O=C=NC[C+](F)F
reaction energy: 41.7 ± 0.8 kcal/mol
barrier: 58.5 ± 0.8 kcal/mol

reactant: C#CCCN=C=O.O=N[O-]
product: O=NOC1=CC([O-])=NCC1
reaction energy: -8.7 ± 0.7 kcal/mol
barrier: 29.1 ± 0.7 kcal/mol

reactant: C#CCCN=C=O.O=N[O-]
product: C#CCCON=O.N#C[O-]
reaction energy: 4.8 ± 0.7 kcal/mol
barrier: 30.2 ± 0.7 kcal/mol

reactant: C#CCCN=C=O.O=N[O-]
product: O=NO/C=C1\CCN=C1[O-]
reaction energy: -11.1 ± 0.7 kcal/mol
barrier: 30.2 ± 0.7 kcal/mol

reactant: C#CCCN=C=O.O=N[O-]
product: O=C=NCON=O.[CH-]=C=C
reaction energy: 49.2 ± 0.7 kcal/mol
barrier: 88.7 ± 0.7 kcal/mol

reactant: CN=C=O.O=N[O-]
product: C/N=C(\[O-])ON=O
reaction energy: 5.1 ± 0.5 kcal/mol
barrier: 21.4 ± 0.5 kcal/mol

reactant: CN=C=O.O=N[O-]
product: CON=O.N#C[O-]
reaction energy: 3.0 ± 0.5 kcal/mol
barrier: 24.5 ± 0.5 kcal/mol

reactant: CN=C=O.O=N[O-]
product: [O-]C1=NCON1O
reaction energy: 12.3 ± 0.5 kcal/mol
barrier: 48.6 ± 0.5 kcal/mol

reactant: CN=C=O.O=N[O-]
product: C=NC(=O)N([O-])O
reaction energy: 28.1 ± 0.6 kcal/mol
barrier: 53.8 ± 2.1 kcal/mol

reactant: O=C=NC[N+](=O)[O-].O=N[O-]
product: O=NO/C([O-])=N\C[N+](=O)[O-]
reaction energy: 1.4 ± 0.7 kcal/mol
barrier: 4.2 ± 0.7 kcal/mol

reactant: O=C=NC[N+](=O)[O-].O=N[O-]
product: O=C=[N+]=CN([O-])[O-].O=NO
reaction energy: 12.1 ± 0.7 kcal/mol
barrier: 13.0 ± 0.7 kcal/mol

reactant: O=C=NC[N+](=O)[O-].O=N[O-]
product: O=C=NCON=O.O=N[O-]
reaction energy: 4.8 ± 0.7 kcal/mol
barrier: 27.2 ± 0.7 kcal/mol

reactant: O=C=NC[N+](=O)[O-].O=N[O-]
product: O=C=NCN=O.O=[N+]([O-])[O-]
reaction energy: 12.3 ± 0.7 kcal/mol
barrier: 50.9 ± 0.7 kcal/mol

reactant: O=C=NC[N+](=O)[O-].O=[N+]=O
product: N#[O+].O=C=NCN([O-])[O+]=O
reaction energy: 37.7 ± 0.7 kcal/mol
barrier: 46.0 ± 0.7 kcal/mol

reactant: COCCN=C=O.O=[N+]=O
product: COCCn1on[o+]c1=O
reaction energy: 0.2 ± 0.7 kcal/mol
barrier: 22.0 ± 0.8 kcal/mol